Calculated reactions, lowest barriers found (electronic energies, gas phase; reactants and products apart)

Reactant: CSC1(S)C=C1
Product: C=CC(=S)SC
Barrier: 150 ± 2 kJ/mol
Reaction energy: -189 ± 2 kJ/mol

Reactant: CSC1(S)C=C1
Product: CSC1=CC1S
Barrier: 155 ± 2 kJ/mol
Reaction energy: -21 ± 2 kJ/mol

Reactant: CSC1(S)C=C1
Product: CS.S=C1C=C1
Barrier: 163 ± 2 kJ/mol
Reaction energy: +48 ± 2 kJ/mol

Reactant: CSC1(S)C=C1
Product: C=S.SC1=CC1
Barrier: 178 ± 2 kJ/mol
Reaction energy: +106 ± 2 kJ/mol

---

Reactant: COC(CCS)O[SiH3]
Product: CO[SiH3].O=CCCS
Barrier: 129 ± 2 kJ/mol
Reaction energy: +51 ± 2 kJ/mol

Reactant: COC(CCS)O[SiH3]
Product: CO/C=C/CS.O[SiH3]
Barrier: 249 ± 2 kJ/mol
Reaction energy: +73 ± 2 kJ/mol

Reactant: COC(CCS)O[SiH3]
Product: COC(=O)CCS.[SiH4]
Barrier: 262 ± 2 kJ/mol
Reaction energy: +92 ± 2 kJ/mol

Reactant: COC(CCS)O[SiH3]
Product: C=CC(OC)O[SiH3].S
Barrier: 318 ± 2 kJ/mol
Reaction energy: +98 ± 2 kJ/mol

Reactant: COC(CCS)O[SiH3]
Product: C=S.COC(C)O[SiH3]
Barrier: 384 ± 9 kJ/mol
Reaction energy: +105 ± 2 kJ/mol

Reactant: COC(CCS)O[SiH3]
Product: C.O=C(CCS)O[SiH3]
Barrier: 403 ± 2 kJ/mol
Reaction energy: -80 ± 2 kJ/mol

---

Reactant: CC(=O)CBO.FC1(Cl)CN=N1
Product: CC(=O)C[BH-](O)[N+]1=NC(F)(Cl)C1
Barrier: -10 ± 4 kJ/mol
Reaction energy: -35 ± 4 kJ/mol

Reactant: CC(=O)CBO.FC1(Cl)CN=N1
Product: C/C(=C/BO)ON1CC(F)(Cl)N1
Barrier: 161 ± 4 kJ/mol
Reaction energy: +99 ± 4 kJ/mol

---

Reactant: C=C(C)P(C)Br.OC12CCN1S2
Product: C=C(C)[PH](C)(Br)[N+]1([S-])CCC1=O
Barrier: 65 ± 4 kJ/mol
Reaction energy: -23 ± 4 kJ/mol

Reactant: C=C(C)P(C)Br.OC12CCN1S2
Product: C=C(C)P(C)Br.O=C1CCN1S
Barrier: 187 ± 4 kJ/mol
Reaction energy: -113 ± 4 kJ/mol

Reactant: C=C(C)P(C)Br.OC12CCN1S2
Product: CP(Br)C(C)(C)OC12CCN1S2
Barrier: 193 ± 4 kJ/mol
Reaction energy: -46 ± 4 kJ/mol